Calculated reactions (gas phase, electronic energies; relative to separate molecules; products in contact; closed-shell steps only; from a machine-learned potential)

C[C:2](OBr)=[O:3].C[NH:1]N(Cl)CN → C[N:1](N(Cl)CN)[C:2](C)(OBr)[OH:3] (addition): broken N1–H4; formed N1–C2, H4–O3; activation energy 44.9 ± 0.8 kcal/mol, reaction energy 4.5 ± 0.8 kcal/mol

CC(=O)[O:2][Br:3].CNN(Cl)[CH2:1]N → CC(=O)[OH:2].CNN(Cl)[CH:1]=[NH2+].[Br-:3] (loss of bromide): broken C1–H4, O2–Br3; formed H4–O2; activation energy 53.3 ± 2.2 kcal/mol, reaction energy -48.4 ± 0.8 kcal/mol